Calculated reactions (gas phase, no zero-point energy; relative to separate molecules; closed-shell steps only)

C1OC12CP2.CNS[SiH2]O

| product | barrier (kJ/mol) | kind |
|---|---|---|
| CNS[Si@H](O)OC[C@@H]1CP1 | 173 ± 4 |  |


CC(C)C(C)(CBr)C1CC1

| product | barrier (kJ/mol) | kind |
|---|---|---|
| C/C=C/C(C)(CBr)C(C)C | 287 ± 9 |  |
| C=CCC(C)(CBr)C(C)C | 299 ± 9 |  |


CCC1=NCCCP1

| product | barrier (kJ/mol) | kind |
|---|---|---|
| CC[C]N1CCCP1 | 333 ± 2 | [1,2] shift of a group |
| C1=NCCCP=1.CC | 348 ± 2 | loss of ethane |
| C=N/C(CC)=P\CC | 391 ± 2 |  |


C/N=C(\CON)C(C)C

| product | barrier (kJ/mol) | kind |
|---|---|---|
| C=C(NC)C(C)C.N=O | 192 ± 3 |  |


CSC1CCCC1=S

| product | barrier (kJ/mol) | kind |
|---|---|---|
| C=S.SC1=CCCC1 | 163 ± 2 |  |
| CSC1CCC=C1S | 245 ± 2 |  |


N[C@]1(OC(Cl)=C=O)[C@@H]2NN21

| product | barrier (kJ/mol) | kind |
|---|---|---|
| N=C(OC(Cl)=C=O)C1NN1 | 104 ± 3 |  |
| N=C/N=C(/N)OC(Cl)=C=O | 112 ± 3 |  |
| N=C(O/C(Cl)=C/[O-])C1N=[NH+]1 | 224 ± 9 |  |


C=CC(Br)OC.COC12CC1=N2

| product | barrier (kJ/mol) | kind |
|---|---|---|
| CO[C@H](Br)CCN1C2=C[C@]21OC | 138 ± 4 | addition |


CC(O)C1=C=CN=C1

| product | barrier (kJ/mol) | kind |
|---|---|---|
| CC([O-])C1=CC=[N+]=C1 | 105 ± 9 | [1,4] hydrogen shift |
| C[C@H]1O[C@@H]2C=NC=C12 | 113 ± 9 |  |
| C/C(O)=C1\C=CN=C1 | 136 ± 9 | [1,3] hydrogen shift |
| C#[N+][CH-]C#CC(C)O | 142 ± 9 | ring opening |